Isomers by computed energy, kcal/mol (gas phase, no zero-point energy; best shapes found; ±0.4 kcal/mol)

isomer,energy
C/C=C1\C(=C/Cl)OC1C,0.0
C=CC(=C=CCl)C(C)O,6.8
C/C=C(\C#CCl)C(C)O,9.3

isomer,energy
C=C(C=N)C=O,0.0
C=CC(=N)C=O,1.6
N=CCC=C=O,2.6
O=CC1=NCC1,11.8
O=C[C@@]12C[C@@H]1N2,38.8
O=C[C@@]12[CH-][C@@H]1[NH2+]2,97.5

isomer,energy
CCC(=S)C#CCNC,0.0
C/C=C1/S/C1=C\CNC,2.3
CCC1=[S+][C-]2CNCC12,17.9
CNCC1CCC2=C1S2,26.7

isomer,energy
BrC1[C-]=COC1,0.0
[C-]#CC(Br)CO,1.2
C#CC(Br)C[O-],5.2
[CH-]=C=C(Br)CO,6.6
[CH-]=C1OCC1Br,22.2